Calculated reactions and barriers (gas phase, no zero-point energy; closed-shell steps only; ±0.03 eV)

CCC(=S)P1C[NH:1][CH2:2][NH:3]1>>CCC(=S)P(C[NH2:1])[N:3]=[CH2:2]
broken N1–C2, N3–H4; formed N1–H4
barrier 2.44 eV; reaction energy +0.70 eV

CCC(=S)P1C[NH:1][CH2:2][NH:3]1>>CCC(=S)P(C[N:1]=[CH2:2])[NH2:3]
broken N1–H4, C2–N3; formed N3–H4
barrier 2.50 eV; reaction energy +0.37 eV

C[CH2:1]C(P1CNCN1)=[S:2]>>C/[CH:1]=C(/P1CNCN1)[SH:2]
broken C1–H3; formed S2–H3
barrier 2.62 eV; reaction energy +0.11 eV